Calculated reactions (gas phase, electronic energies; relative to separate molecules)

Reactant: CCC1NCOC1=O
Product: C=NC(CC)C(=O)O
Barrier: 1.54 ± 0.02 eV

Reactant: CCC1NCOC1=O
Product: C=O.CCC=N.[C-]#[O+]
Barrier: 2.81 ± 0.02 eV

Reactant: CCC1NCOC1=O
Product: CCC1=C(O)OCN1
Barrier: 3.66 ± 0.02 eV

Reactant: CCC1NCOC1=O
Product: CCC(=C=O)NCO
Barrier: 3.79 ± 0.02 eV

Reactant: CCC1NCOC1=O
Product: C/C=C/C(=O)OCN
Barrier: 4.38 ± 0.02 eV

Reactant: CCC1NCOC1=O
Product: CC.O=C1C=NCO1
Barrier: 4.56 ± 0.02 eV


Reactant: C1=NOC=NS1.ClN1NO1
Product: C1=NOC=NS1.N1=N[OH+]1.[Cl-]
Barrier: 1.37 ± 0.04 eV


Reactant: C=CCN1CCCOC1
Product: C1=NCOCC1.C=CC
Barrier: 2.24 ± 0.03 eV

Reactant: C=CCN1CCCOC1
Product: C1=NCCCO1.C=CC
Barrier: 2.58 ± 0.03 eV

Reactant: C=CCN1CCCOC1
Product: C=CC[N+](=C)CCC[O-]
Barrier: 2.71 ± 0.03 eV

Reactant: C=CCN1CCCOC1
Product: C=CCNCOCC=C
Barrier: 3.31 ± 0.03 eV

Reactant: C=CCN1CCCOC1
Product: C=CCN(CO)CC=C
Barrier: 3.68 ± 0.03 eV

Reactant: C=CCN1CCCOC1
Product: C1CC2COCN(C1)C2
Barrier: 3.93 ± 0.09 eV

Reactant: C=CCN1CCCOC1
Product: C1CC2CCOCN2C1
Barrier: 4.70 ± 0.03 eV


Reactant: CC#CC[N]([N+]#N)[Mg-]([CH3])[Cl]
Product: CC#C/C=[NH+]\[Mg-]([CH3])[Cl].N#N
Barrier: 1.62 ± 0.09 eV

Reactant: CC#CC[N]([N+]#N)[Mg-]([CH3])[Cl]
Product: CC#CC[N+]1=NN[CH2][Mg-]1[Cl]
Barrier: 2.26 ± 0.03 eV

Reactant: CC#CC[N]([N+]#N)[Mg-]([CH3])[Cl]
Product: C/C(Cl)=C1/C[N]2[N+](=N1)[Mg-]2[CH3]
Barrier: 2.46 ± 0.03 eV

Reactant: CC#CC[N]([N+]#N)[Mg-]([CH3])[Cl]
Product: CC#C/C=[N+](\N=N)[Mg-]([CH3])[Cl]
Barrier: 2.68 ± 0.03 eV